Isomers, calculated energies in kJ/mol (gas phase, electronic energies; best shapes found)

| isomer | energy |
|---|---|
| C=C(C)SC(=O)C(=N)CO | 0 |
| C=C1COC(C(=N)CO)S1 | 39 ± 3 |
| C=C(C)SC(=O)N[C]CO | 134 ± 3 |

| isomer | energy |
|---|---|
| S=C(Cl)C1=CCS1 | 0 |
| C=CC(=S)C(=S)Cl | 10 ± 2 |
| S=C1S/C1=C/CCl | 39 ± 2 |
| [S-]C1=CC[S+]=C1Cl | 41 ± 9 |

| isomer | energy |
|---|---|
| CC/C(CCC(O)=S)=N/C | 0 |
| CCC1(N(C)C(=O)S)CC1 | 2 ± 3 |
| CCC1(N(C)C(O)=S)CC1 | 4 ± 3 |
| C=C(CC)CS/C(O)=N/C | 35 ± 3 |
| CCC1(S/C(O)=N/C)CC1 | 67 ± 3 |

| isomer | energy |
|---|---|
| CC1(F)CCC(Cl)=C(F)S1 | 0 |
| CC1(SF)CCC(Cl)=C1F | 68 ± 3 |
| CC1=C(F)[C-](Cl)CC[S+]1F | 128 ± 3 |
| C[C@@]1(SF)C[C@H]2[C@@H](Cl)[C@]21F | 203 ± 3 |

| isomer | energy |
|---|---|
| C=C/C(=C\C)C(C)N | 0 |
| C=C/C(=C/C)C(C)N | 4 ± 2 |
| C[C@@H]1CC=C1[C@@H](C)N | 30 ± 2 |
| C[C@@H]1CC[C@@]12N[C@@H]2C | 55 ± 2 |

| isomer | energy |
|---|---|
| CCC(C=O)C(C)C | 0 |
| C/C=C/C(O)C(C)C | 33 ± 1 |
| C=C(C)C(CC)CO | 41 ± 1 |
| CCC(CO)=C(C)C | 43 ± 1 |
| CC[C@@H]1[C@H](O)C1(C)C | 69 ± 1 |

| isomer | energy |
|---|---|
| O=CC1=CC(F)=COC1 | 0 |
| O=C=C1COC=C(F)C1 | 28 ± 3 |
| O=C=C1COC=C1CF | 34 ± 3 |
| C=C1CC(F)(C=O)C1=O | 36 ± 3 |

| isomer | energy |
|---|---|
| C=CC(=C)[C@@H](C)[C@@H](Cl)C(C)=O | 0 |
| C=C=C1C[C@@](C)(O)[C@H](Cl)[C@@H]1C | 19 ± 3 |
| C=C=C(CC(C)=O)C(C)CCl | 41 ± 3 |
| C=C=C(C)[C@@H](C)[C@@H](Cl)C(C)=O | 45 ± 3 |

| isomer | energy |
|---|---|
| C=C(C)CNC=O | 0 |
| C=C1CNC(O)C1 | 44 ± 2 |
| C=C(C)C/N=C/O | 52 ± 2 |
| C=C(CN)CC=O | 68 ± 2 |
| C=C(CO)CC=N | 86 ± 2 |

| isomer | energy |
|---|---|
| CCCC(=O)/C=C\Cl | 0 |
| O=CCC/C=C/CCl | 12 ± 2 |
| O=CCC/C=C\CCl | 15 ± 2 |
| Cl/C=C\C1CCCO1 | 24 ± 2 |
| OCC/C=C\C=C/Cl | 45 ± 2 |
| OCC/C=C/C=C\Cl | 47 ± 2 |
| C=CCC(O)/C=C\Cl | 61 ± 2 |
| C=CCO/C=C/CCl | 90 ± 2 |
| OCCCC=C=CCl | 120 ± 2 |